[1,6] hydrogen shift, calculated (gas phase, no zero-point energy; closed-shell steps only)

reaction energy in kcal/mol
C=C(C)NCC(=O)O | CC(C)=[NH+]CC(=O)[O-] | 17.6 ± 0.6
C=CSC1=NCCC1 | C/C=[S+]\[C-]1CCC=N1 | 34.3 ± 0.6
CN(O)C#CC=N | CN([O-])C#CC=[NH2+] | 7.0 ± 0.5
C=CNCC(=O)O | C/C=[NH+]\CC(=O)[O-] | 21.4 ± 0.5
CC(=N)/N=C(\C=N)CF | C=C([NH-])/N=C(\C=[NH2+])CF | 41.9 ± 2.1
CO[C@@H](Cl)[C@@](C)(C#CN)CN | CO[C@@H](Cl)[C@@](C)(C#C[NH-])C[NH3+] | 37.0 ± 0.8